Calculated reaction energies (gas phase, electronic energies; reactants and products apart; closed-shell steps only)

Reactions of C=C=C(C)C(=C)OC(C)(O)S
- C=C=C(C)C(C)=O.CC(=O)S: ΔE -57 ± 3 kJ/mol
- C=C=C(C)C(C)=O.CC(O)=S: ΔE -49 ± 3 kJ/mol
- C=C=C(C)C(=C)OC(C)=O.S: ΔE -19 ± 3 kJ/mol
- C=C=C(C)C(=C)O.CC(O)=S: ΔE 2 ± 3 kJ/mol
- C=C=C(C)C(=C)OC(C)=S.O: ΔE 19 ± 3 kJ/mol
- C=C1O[C@](C)(S)OC(=C)[C@H]1C: ΔE -92 ± 3 kJ/mol
Reactions of C=C(O)C(O)C#C/N=C\O
- C=C(O)C(O)C=C=NC=O: ΔE -40 ± 3 kJ/mol
- O[C@@H]1C[C@]2(O)C(=C=N1)[C@H]2O: ΔE 122 ± 3 kJ/mol
- C=C=O.OC=C=C/N=C\O: ΔE 65 ± 3 kJ/mol
- C#C/N=C\O.C=C(O)C=O: ΔE 40 ± 3 kJ/mol
- C=C(O)C(O)=C=C=NCO: ΔE 14 ± 3 kJ/mol
Reactions of NN1NCCC2=C1CCO2
- C1=C2OCCC2=NNC1.N: ΔE -70 ± 3 kJ/mol
Reactions of C#C[SiH](CF)OC=C
- C#CC[SiH](F)OC=C: ΔE -212 ± 2 kJ/mol
- O=CCC=C=[SiH]CF: ΔE 183 ± 2 kJ/mol
- C#C[Si](C)(F)OC=C: ΔE -285 ± 2 kJ/mol
- C#C[Si-](CF)/[O+]=C\C: ΔE 185 ± 2 kJ/mol
- FC[Si]1=C=CCCO1: ΔE 140 ± 2 kJ/mol
- C#C[Si](=C)OC=C.F: ΔE 116 ± 2 kJ/mol
Reactions of C/N=N\CCN.CC#CC1=NOS1
- C=NN(CCN)/C(=C/C)C1=NOS1: ΔE -162 ± 4 kJ/mol
Reactions of O=C(Cl)[C@@]1(O)O[C@@H]2C[C@@H]21
- O=CC/C=C(\O)C(=O)Cl: ΔE -135 ± 3 kJ/mol
- O=C(Cl)C(=O)[C@H]1C[C@H]1O: ΔE -80 ± 3 kJ/mol
- O[C@@]1(Cl)O[C@@]12O[C@@H]1C[C@@H]12: ΔE 111 ± 3 kJ/mol
- C1=CC1.O=C(O)C(=O)Cl: ΔE 84 ± 3 kJ/mol
Reactions of CC1C[N+]2=CSC([O-])=C12
- C[C@@H]1C[C@]12N=CSC2=O: ΔE -104 ± 3 kJ/mol
- CC1=C2C(=O)SCN2C1: ΔE 14 ± 3 kJ/mol
- C[C@@H]1C[C@@H]2N=C1C(=O)S2: ΔE 173 ± 9 kJ/mol
- C=CC[n+]1[c-]c(O)sc1: ΔE 116 ± 3 kJ/mol
- CC1C[NH+]2[C]SC([O-])=C12: ΔE 266 ± 3 kJ/mol
Reactions of S=CSCC(S)Cl
- S[C@@H]1SC[C@@H](Cl)S1: ΔE -40 ± 2 kJ/mol
- Cl.S=CCSC=S: ΔE 60 ± 2 kJ/mol
- C=C(S)Cl.S=CS: ΔE 104 ± 2 kJ/mol
- Cl.S=CS/C=C/S: ΔE 77 ± 2 kJ/mol
- S=CSC(S)CCl: ΔE 11 ± 2 kJ/mol
- S[C@@H]1SC[C@H](Cl)S1: ΔE -39 ± 2 kJ/mol
- S=CSC(Cl)CS: ΔE 10 ± 2 kJ/mol
- CSC=S.S=CCl: ΔE 80 ± 2 kJ/mol
Reactions of NC[Si]1(N)CN1
- [CH2-]/[NH+]=[Si](\N)CN: ΔE 90 ± 2 kJ/mol
- CN[Si](=N)CN: ΔE -2 ± 2 kJ/mol
- N/C=[Si](\N)CN: ΔE 101 ± 2 kJ/mol
Reactions of C=CC/C(=C/N)SS
- C=CCC(=S)C=N.S: ΔE 92 ± 2 kJ/mol
Reactions of CN1C=CN=CO1
- C/N=C/C=N\C=O: ΔE -145 ± 2 kJ/mol
- C/N=C\C=N/C=O: ΔE -121 ± 2 kJ/mol
Reactions of CC(/C=N/CN)/N=C(\F)Cl
- C[C@@H]1N=C(F)N(CN)[C@@H]1Cl: ΔE -92 ± 3 kJ/mol
- CC(=C\NCN)/N=C(\F)Cl: ΔE 4 ± 3 kJ/mol
- C=N/C=C(C)\N=C(/F)Cl.N: ΔE 58 ± 3 kJ/mol